Easiest reactions found, calculated (gas phase, electronic energies; reactants and products apart; closed-shell steps only; from a machine-learned potential)

reactant: C/C(O)=[N+](/O)[SiH2-]
product: C[C-](O)[N+]1=[SiH]O1.[H][H]
barrier: 41.7 ± 0.4 kcal/mol
reaction energy: +10.9 ± 0.4 kcal/mol

* * *

reactant: CCOC(C)C#CCN
product: CC=C=CCN.CC=O
barrier: 48.9 ± 0.6 kcal/mol
reaction energy: +4.7 ± 0.7 kcal/mol

reactant: CCOC(C)C#CCN
product: CC=C=C=CN.CCO
barrier: 70.7 ± 0.6 kcal/mol
reaction energy: +18.9 ± 0.7 kcal/mol

reactant: CCOC(C)C#CCN
product: C=C.CC(O)C#CCN
barrier: 72.2 ± 0.6 kcal/mol
reaction energy: +19.1 ± 0.6 kcal/mol

* * *

reactant: C=C(C=N)C(CC)SC
product: C=S.CC/C=C(\C)C=N
barrier: 40.3 ± 0.6 kcal/mol
reaction energy: +24.4 ± 0.7 kcal/mol

reactant: C=C(C=N)C(CC)SC
product: C=S.CC/C=C(/C)C=N
barrier: 42.7 ± 0.6 kcal/mol
reaction energy: +25.9 ± 0.6 kcal/mol

reactant: C=C(C=N)C(CC)SC
product: CCC(SC)C1=CNC1
barrier: 52.5 ± 0.6 kcal/mol
reaction energy: +21.6 ± 0.6 kcal/mol

reactant: C=C(C=N)C(CC)SC
product: CC[C@@H]1SCC[C@@H]1C=N
barrier: 87.7 ± 0.7 kcal/mol
reaction energy: -15.1 ± 0.6 kcal/mol

* * *

reactant: C=CNC(C)=N.C[C@@]12O[C@@H]1C2=O
product: CC(=N)NCCOC1=C2OC12C
barrier: 52.5 ± 0.9 kcal/mol
reaction energy: +14.4 ± 0.8 kcal/mol

* * *

reactant: C=NC(Cl)(CC)COC
product: CC/C(COC)=N\CCl
barrier: 37.5 ± 0.7 kcal/mol
reaction energy: +1.6 ± 0.6 kcal/mol

reactant: C=NC(Cl)(CC)COC
product: C/N=C(\Cl)COC.C=C
barrier: 57.2 ± 0.6 kcal/mol
reaction energy: +24.1 ± 0.6 kcal/mol

reactant: C=NC(Cl)(CC)COC
product: CCC1=NCCOC1.Cl
barrier: 61.0 ± 0.7 kcal/mol
reaction energy: -4.4 ± 0.6 kcal/mol

reactant: C=NC(Cl)(CC)COC
product: C=NC(CC)COCCl
barrier: 68.1 ± 0.6 kcal/mol
reaction energy: +0.5 ± 0.6 kcal/mol

* * *

reactant: CC(C)[C@@]1(C)C[C@H](C)CO1
product: C=C(CC(C)CO)C(C)C
barrier: 64.4 ± 0.4 kcal/mol
reaction energy: +13.9 ± 0.4 kcal/mol

reactant: CC(C)[C@@]1(C)C[C@H](C)CO1
product: CC(C)=C(C)CC(C)CO
barrier: 68.6 ± 0.4 kcal/mol
reaction energy: +12.7 ± 0.4 kcal/mol

reactant: CC(C)[C@@]1(C)C[C@H](C)CO1
product: C=C(C)CC(C)(O)C(C)C
barrier: 86.7 ± 0.4 kcal/mol
reaction energy: +9.5 ± 0.4 kcal/mol

reactant: CC(C)[C@@]1(C)C[C@H](C)CO1
product: CC(C)[C@@H](C)C[C@H](C)C=O
barrier: 88.1 ± 2.0 kcal/mol
reaction energy: +3.4 ± 0.4 kcal/mol

* * *

reactant: C/C(=N/O)C(C)(N)N(C)S
product: CC(=N)/C(C)=N\O.CNS
barrier: 57.6 ± 0.7 kcal/mol
reaction energy: +12.1 ± 0.7 kcal/mol

* * *

reactant: FC#CSC[SiH3]
product: FC1[C]SC[SiH2]1
barrier: 30.1 ± 0.4 kcal/mol
reaction energy: -13.6 ± 0.4 kcal/mol

reactant: FC#CSC[SiH3]
product: F/C=[C-]/[S+]1C[SiH2]1
barrier: 33.4 ± 0.5 kcal/mol
reaction energy: +17.8 ± 0.4 kcal/mol

reactant: FC#CSC[SiH3]
product: F/C=[C-]/[S+]=C\[SiH3]
barrier: 54.0 ± 0.4 kcal/mol
reaction energy: +11.2 ± 0.4 kcal/mol

* * *

reactant: C=NC(=S)N=C=O
product: O=C=NC1=NCS1
barrier: 22.5 ± 0.5 kcal/mol
reaction energy: -1.3 ± 0.5 kcal/mol

reactant: C=NC(=S)N=C=O
product: C=NC(=O)N=C=S
barrier: 23.4 ± 0.5 kcal/mol
reaction energy: -2.4 ± 0.5 kcal/mol

reactant: C=NC(=S)N=C=O
product: N#COCN=C=S
barrier: 41.1 ± 0.5 kcal/mol
reaction energy: +13.7 ± 0.5 kcal/mol

reactant: C=NC(=S)N=C=O
product: C#N.O=CN=C=S
barrier: 51.7 ± 0.5 kcal/mol
reaction energy: +7.4 ± 0.5 kcal/mol

reactant: C=NC(=S)N=C=O
product: O=C=NCN=C=S
barrier: 52.2 ± 0.5 kcal/mol
reaction energy: -12.7 ± 0.5 kcal/mol

reactant: C=NC(=S)N=C=O
product: O=C1CN2SC2=N1
barrier: 52.9 ± 2.1 kcal/mol
reaction energy: +43.3 ± 0.6 kcal/mol

* * *

reactant: C/C=C(/F)C(=O)OC
product: C=C/C(F)=C(\O)OC
barrier: 45.3 ± 0.6 kcal/mol
reaction energy: +27.5 ± 0.6 kcal/mol

reactant: C/C=C(/F)C(=O)OC
product: C=CC(F)=C=O.CO
barrier: 67.2 ± 0.6 kcal/mol
reaction energy: +51.9 ± 0.6 kcal/mol

reactant: C/C=C(/F)C(=O)OC
product: C=O.CCC(F)=C=O
barrier: 75.7 ± 0.6 kcal/mol
reaction energy: +46.8 ± 0.6 kcal/mol

reactant: C/C=C(/F)C(=O)OC
product: CC#CC(=O)OC.F
barrier: 80.1 ± 0.6 kcal/mol
reaction energy: +23.9 ± 0.6 kcal/mol

reactant: C/C=C(/F)C(=O)OC
product: C/C=C(/F)[C]O.C=O
barrier: 99.8 ± 0.6 kcal/mol
reaction energy: +79.9 ± 0.6 kcal/mol

* * *

reactant: C=C(NS)C(=C)N(N)CC
product: C=C(/C(C)=[NH+]/[S-])N(N)CC
barrier: 27.4 ± 0.7 kcal/mol
reaction energy: -5.9 ± 0.7 kcal/mol

reactant: C=C(NS)C(=C)N(N)CC
product: C=C=C(C)NS.CCN=N
barrier: 70.7 ± 0.8 kcal/mol
reaction energy: +33.0 ± 0.7 kcal/mol

* * *

reactant: CSCC(C)N(C)/C=N/O
product: CSCC(C)N(C)C#N.O
barrier: 60.0 ± 0.7 kcal/mol
reaction energy: -24.6 ± 0.7 kcal/mol

reactant: CSCC(C)N(C)/C=N/O
product: C=CN(C)/C=N/O.CSC
barrier: 78.6 ± 2.1 kcal/mol
reaction energy: +20.4 ± 0.7 kcal/mol

reactant: CSCC(C)N(C)/C=N/O
product: CSCC(C)N(C)CN=O
barrier: 81.9 ± 0.7 kcal/mol
reaction energy: +24.9 ± 0.7 kcal/mol